Computed reactions, easiest found (gas phase, no zero-point energy; reactants and products apart; closed-shell steps only; machine-learned potential)

Reactions of C/C(O)=C\NO.N=Cc1conc1S

| product | barrier (kcal/mol) | reaction energy (kcal/mol) |
|---|---|---|
| CC(=O)C=N.O.[NH2+]=Cc1conc1[S-] | 18.8 ± 1.0 | -29.2 ± 1.0 |
| C/C(O)=C\N(O)C(N)c1conc1S | 42.6 ± 1.0 | -17.1 ± 1.0 |
| C[C@@H](O)[C@@H](NO)[C@@H]1ON=C(S)C1=C=N | 55.4 ± 1.0 | +5.7 ± 1.0 |
| C/C(O)=C\NO[C@@H]1ON=C(S)[C@H]1C=N | 59.8 ± 1.0 | +0.6 ± 1.0 |

Reactions of CN1SC(Br)=NOC(=O)C1N

| product | barrier (kcal/mol) | reaction energy (kcal/mol) |
|---|---|---|
| CN([S-])C=[NH2+].N#CBr.O=C=O | 27.1 ± 2.1 | -40.3 ± 0.8 |
| C/N=C(\N)C(=O)ONC(=S)Br | 39.0 ± 0.8 | -17.2 ± 0.8 |
| C=NC(N)C(=O)ONC(=S)Br | 52.4 ± 0.8 | -2.4 ± 0.8 |
| CN1S[C@@]2(Br)NOC(=O)[C@@H]1N2 | 54.0 ± 0.8 | -3.1 ± 0.8 |
| C=NS/C(Br)=N\O/C(O)=C\N | 56.9 ± 0.8 | +27.1 ± 0.8 |
| C=NS/C(Br)=N\O/C(O)=C/N | 59.5 ± 0.8 | +22.6 ± 0.8 |

Reactions of CPNNC(C)=C=C(C)SC

| product | barrier (kcal/mol) | reaction energy (kcal/mol) |
|---|---|---|
| CSC(C)=C=C(C)N[PH](C)=N | 48.9 ± 2.1 | -29.8 ± 0.8 |
| CP=N.CSC(C)=C=C(C)N | 52.4 ± 0.8 | -6.0 ± 0.8 |

Reactions of C=NC(O)C(C)C

| product | barrier (kcal/mol) | reaction energy (kcal/mol) |
|---|---|---|
| C=N.CC(C)C=O | 45.0 ± 0.5 | +14.5 ± 0.5 |
| C/N=C\O.C=CC | 57.2 ± 0.5 | +18.4 ± 0.5 |
| C=NC=C(C)C.O | 65.4 ± 0.5 | +10.5 ± 0.5 |
| C=NC(=O)C(C)C.[H][H] | 85.4 ± 0.5 | +18.0 ± 0.5 |
| C=NC=O.CCC | 86.1 ± 0.5 | +12.8 ± 0.5 |
| C[C@@H]1CCN[C@@H]1O | 96.5 ± 0.5 | -13.7 ± 0.5 |